Calculated relative energies of isomers, kcal/mol (gas phase, no zero-point energy; best shapes found; machine-learned potential)

| isomer | energy |
|---|---|
| C[C@@]1(F)CC(=O)CC[C@@H]1O | 0.0 |
| C[C@@]1(F)C=C(O)CC[C@@H]1O | 9.0 ± 0.7 |
| CCC(=O)CC(C)(F)C=O | 13.6 ± 0.7 |
| C=C(O)CC/C(O)=C(/C)F | 32.9 ± 0.7 |
| C=C(O)CCC(O)C(=C)F | 37.1 ± 0.7 |

| isomer | energy |
|---|---|
| ClC1CBC1 | 0.0 |
| B/C=C\CCl | 3.8 ± 0.3 |
| BC/C=C\Cl | 5.7 ± 0.3 |
| B[C@@H]1C[C@@H]1Cl | 10.3 ± 0.3 |
| B=CC(C)Cl | 19.0 ± 0.4 |
| B=CCCCl | 20.9 ± 0.4 |

| isomer | energy |
|---|---|
| N#CC1(F)N=C1CCl | 0.0 |
| N#CC(F)(Cl)C1=NC1 | 13.4 ± 0.6 |
| [CH2-][N+]#CC(F)(Cl)C#N | 19.5 ± 0.6 |

| isomer | energy |
|---|---|
| C=C(C)C1=C(C(C)=O)C=CCO1 | 0.0 |
| C=C/C=C(/C(C)=O)C(=O)C(=C)C | 0.9 ± 0.5 |
| CC(=O)[C@@]12C=CCC[C@]1(C)C2=O | 6.0 ± 0.5 |
| CC(=O)C1=CC2CCC(C)=C1O2 | 24.0 ± 0.5 |

| isomer | energy |
|---|---|
| C/C=C1\SCC(=N)C1(O)F | 0.0 |
| C/C=C1\SC=C(N)C1(O)F | 0.7 ± 0.7 |
| C/C=C1\SC[C@@]2(N)O[C@@]12F | 13.8 ± 0.7 |
| CCC1=[S+]C=C(N)C1([O-])F | 30.7 ± 0.7 |
| C=C[C@@]12SC[C@]1(N)[C@@]2(O)F | 37.8 ± 0.7 |

| isomer | energy |
|---|---|
| CN1CNC(=S)C1 | 0.0 |
| CN(C)CN=C=S | 6.4 ± 0.5 |
| CN1CN=C(S)C1 | 9.2 ± 0.5 |
| C=NC(S)/C=N/C | 25.6 ± 0.5 |
| C[NH+]1[CH-]C(S)=NC1 | 44.5 ± 0.5 |
| CN1[CH-][NH+]=C(S)C1 | 45.4 ± 0.5 |

| isomer | energy |
|---|---|
| C=C1CCOC1(S)PCl | 0.0 |
| C=C(CCCl)PC(=O)S | 9.1 ± 0.6 |
| C=C1CCOC(S)(Cl)P1 | 16.4 ± 0.6 |
| CC(=P)CCOC(=S)Cl | 21.7 ± 0.6 |
| C=C(CCO)PC(=S)Cl | 23.8 ± 0.6 |
| C=C1CCOC([S-])(Cl)[PH2+]1 | 42.8 ± 0.6 |

| isomer | energy |
|---|---|
| CC[C@@](O)(CF)[C@@H](C)C#N | 0.0 |
| CC[C@]1(CF)OC(=N)[C@@H]1C | 10.4 ± 0.7 |
| C[C@H]1[C]NCC[C@@]1(O)CF | 39.3 ± 0.7 |

| isomer | energy |
|---|---|
| C=C(S)C(=O)C(=O)OC | 0.0 |
| C=C1SC1(O)C(=O)OC | 12.3 ± 0.6 |
| COC(=O)C1(O)CC1=S | 24.2 ± 0.6 |
| CO/C(O)=C(\O)C=C=S | 35.1 ± 0.6 |

| isomer | energy |
|---|---|
| N#CC1CC=CCC1=O | 0.0 |
| N#CCC1=CC=CCO1 | 14.9 ± 0.6 |
| C=C/C=C\C(=O)CC#N | 16.9 ± 0.6 |
| C=C=C/C=C(\O)CC#N | 35.0 ± 0.6 |
| O=C1CC2=NC1C=CC2 | 51.7 ± 0.6 |